Computed reactions and barriers (gas phase, electronic energies; reactants and products apart; closed-shell steps only; machine-learned potential)

C1C[C@:2]2([Cl:1])OC[C@@H:3]2C1>>C1C[C:2]2=[C:3](C1)CO2.[ClH:1]
broken Cl1-C2, C3-H4; formed Cl1-H4
barrier 232 ± 2 kJ/mol; ΔE 191 ± 2 kJ/mol

C1C[CH2:3][C@:2]2([Cl:1])OC[C@H]12>>C1C[CH:3]=[C:2]2OCC12.[ClH:1]
broken Cl1-C2, C3-H4; formed Cl1-H4
barrier 232 ± 2 kJ/mol; ΔE 166 ± 2 kJ/mol

Cl[C@:1]12CCC[C@H:2]1[CH2:3][O:4]2>>Cl[C:1]1=[CH:2]CCC1.[CH2:3]=[O:4]
broken C1-O4, C2-C3
barrier 281 ± 9 kJ/mol; ΔE 73 ± 2 kJ/mol

C1C[C@@H]2[C@:2]([Cl:1])(C1)[O:4][CH2:3]2>>C1CC([CH2:3][Cl:1])[C:2](=[O:4])C1
broken Cl1-C2, C3-O4; formed Cl1-C3
barrier 301 ± 2 kJ/mol; ΔE -78 ± 2 kJ/mol

Cl[C@:1]12CCC[C@H:2]1C[O:3]2>>Cl[C:1]1=[C:2](C[OH:3])CCC1
broken C1-O3, C2-H4; formed O3-H4
barrier 442 ± 2 kJ/mol; ΔE -17 ± 2 kJ/mol

Cl[C@]12CCC[C@H:1]1[CH2:2][O:3]2>>ClC1([OH:3])CCC[C:1]1=[CH2:2]
broken C1-H4, C2-O3; formed O3-H4
barrier 445 ± 2 kJ/mol; ΔE -29 ± 2 kJ/mol

CCC(C=C=C=[S:2])=[CH2:1]>>CCC1=CC#C[S:2][CH2:1]1
formed C1-S2
barrier 168 ± 2 kJ/mol; ΔE 107 ± 3 kJ/mol

S=C=C=C[C:2](C[CH3:3])=[CH2:1]>>S=C=C=C[C:2]1([CH3:1])C[CH2:3]1
broken C3-H4; formed C1-H4, C2-C3
barrier 278 ± 9 kJ/mol; ΔE 38 ± 2 kJ/mol

C=[C:1]([CH:2]=C=[C:3]=S)[CH2:4]C>>C=[C:1]=[CH:4]C.S=[CH:3]C#[CH:2]
broken C1-C2, C4-H5; formed C3-H5
barrier 322 ± 2 kJ/mol; ΔE 198 ± 2 kJ/mol

C(N=[NH:4])=[CH2:3].C[C:1]1=[C:2](C)C1=S>>C[C@@:1]12C(=S)[C@:2]1(C)[CH2:3]C=N[NH:4]2
formed C1-N4, C2-C3
barrier 115 ± 3 kJ/mol; ΔE -171 ± 3 kJ/mol

CC1=[C:1](C)C1=[S:2].N=N[CH:4]=[CH2:3]>>CC1=C2[C@:1]1(C)[CH2:3][C@@H:4](N=N)[S:2]2
formed C1-C3, S2-C4
barrier 116 ± 3 kJ/mol; ΔE -26 ± 3 kJ/mol

C(N=[NH:4])=[CH2:3].CC1=C([CH3:1])C1=[S:2]>>CC1=C([S:2][CH2:3]/C=N\[NH2:4])C1=[CH2:1]
broken C1-H5; formed S2-C3, H5-N4
barrier 145 ± 3 kJ/mol; ΔE -31 ± 3 kJ/mol

C=CN=[NH:3].CC1=C([CH3:1])C1=[S:2]>>C=CN=[NH:3].CC1=C([SH:2])C1=[CH2:1]
broken C1-H4, N3-H5; formed S2-H5, H4-N3
barrier 146 ± 3 kJ/mol; ΔE 82 ± 3 kJ/mol

C(N=[NH:3])=[CH2:2].CC1=C([CH3:1])C1=S>>CC1=C([CH2:1][CH2:2]/C=N\[NH2:3])C1=S
broken C1-H4; formed C1-C2, H4-N3
barrier 172 ± 3 kJ/mol; ΔE -116 ± 3 kJ/mol

CC1([SH:1])COCS[C:2]1=[O:3]>>C[C@@]12COCS[C@:2]1([OH:3])[S:1]2
broken S1-H4; formed S1-C2, O3-H4
barrier 124 ± 3 kJ/mol; ΔE 65 ± 3 kJ/mol

CC1([SH:1])COC[S:2][C:3]1=O>>CC1(COC[SH:2])[S:1][C:3]1=O
broken S1-H4, S2-C3; formed S1-C3, S2-H4
barrier 191 ± 3 kJ/mol; ΔE 91 ± 3 kJ/mol

CC1(S)CO[CH2:1][S:2][C:3]1=O>>CC(S)(CO[CH:1]=[S:2])[CH:3]=O
broken C1-H4, S2-C3; formed C3-H4
barrier 262 ± 3 kJ/mol; ΔE 45 ± 3 kJ/mol

CC1(S)CO[CH2:1][S:2]C1=[O:3]>>CC1(S)CO[CH2:1][O:3]C1=[S:2]
broken C1-S2; formed C1-O3
barrier 269 ± 3 kJ/mol; ΔE 46 ± 3 kJ/mol

C[C:1]1([SH:2])C(=O)SC[O:4][CH2:3]1>>C[C:1](C(=O)SC[O:4][SH:2])=[CH2:3]
broken C1-S2, C3-O4; formed S2-O4
barrier 316 ± 3 kJ/mol; ΔE 102 ± 3 kJ/mol

O=C1SCOC[C:2]1([CH3:1])[SH:3]>>O=C1SCOC[CH:2]1[CH2:1][SH:3]
broken C1-H4, C2-S3; formed C1-S3, C2-H4
barrier 375 ± 9 kJ/mol; ΔE 6 ± 3 kJ/mol

CC1=[CH:1]C(C)(N)[CH2:2]C=N1>>CC1=NC=[CH:2]C(C)(N)[CH2:1]1
broken C2-H3; formed C1-H3
barrier 176 ± 3 kJ/mol; ΔE -8 ± 3 kJ/mol

CC1=C[C:1](C)([NH2:2])C[CH:3]=N1>>CC1=N[CH:3]([NH2:2])C[C:1](C)=C1
broken C1-N2; formed N2-C3
barrier 184 ± 3 kJ/mol; ΔE -24 ± 3 kJ/mol

CC1=C[C:1](N)([CH3:2])C[CH:3]=N1>>CC1=N[CH:3]([CH3:2])C[C:1](N)=C1
broken C1-C2; formed C2-C3
barrier 226 ± 3 kJ/mol; ΔE -40 ± 3 kJ/mol

CC1=[CH:1]C(C)(N)[CH2:2][CH:3]=N1>>CC1=N[CH2:3][C@@H:2]2[C@@](C)(N)[C@H:1]12
broken C2-H4; formed C1-C2, C3-H4
barrier 260 ± 3 kJ/mol; ΔE 32 ± 3 kJ/mol

CC1=[CH:1]C(C)([NH2:2])C[CH:3]=N1>>CC1=N[CH2:3]C[C@]2(C)[C@H:1]1[NH:2]2
broken N2-H4; formed C1-N2, C3-H4
barrier 286 ± 9 kJ/mol; ΔE 44 ± 3 kJ/mol

CC1([NH2:3])CC=N[C:1](C)=[CH:2]1>>C[C@@]12CC=N[C@@H:1](C)[C@@H:2]1[NH:3]2
broken N3-H4; formed C1-H4, C2-N3
barrier 345 ± 3 kJ/mol; ΔE 56 ± 3 kJ/mol

CC1(C)OCC[N:1](C)[CH:2]1[OH:3]>>CC(C)(OCC[NH:1]C)[CH:2]=[O:3]
broken N1-C2, O3-H4; formed N1-H4
barrier 176 ± 3 kJ/mol; ΔE 62 ± 3 kJ/mol

CN1CC[O:1][C:2](C)([CH3:3])C1O>>CN(CC[OH:1])C(O)[C:2](C)=[CH2:3]
broken O1-C2, C3-H4; formed O1-H4
barrier 299 ± 3 kJ/mol; ΔE 81 ± 3 kJ/mol

CN1CCO[C:1](C)(C)[CH:2]1[OH:3]>>CN(CCO[CH:1](C)C)[CH:2]=[O:3]
broken C1-C2, O3-H4; formed C1-H4
barrier 358 ± 3 kJ/mol; ΔE -17 ± 3 kJ/mol

CC1(C)OCC[N:2]([CH3:1])[CH:3]1O>>CC(C)(OCC[N:2]=[CH2:1])[CH2:3]O
broken C1-H4, N2-C3; formed C3-H4
barrier 381 ± 9 kJ/mol; ΔE 67 ± 3 kJ/mol

CN1C[CH2:1][O:2][C:3](C)(C)C1O>>CN(C[CH:1]=[O:2])C(O)[CH:3](C)C
broken C1-H4, O2-C3; formed C3-H4
barrier 396 ± 9 kJ/mol; ΔE 38 ± 3 kJ/mol

C=C(Br)C[CH:1]([NH2:2])[OH:3]>>C=C(Br)C[CH:1]=[O:3].[NH3:2]
broken C1-N2, O3-H4; formed N2-H4
barrier 168 ± 2 kJ/mol; ΔE 49 ± 2 kJ/mol

N[CH:3]([CH2:2]C(Br)=[CH2:1])[OH:4]>>BrC([CH3:1])=[CH2:2].N[CH:3]=[O:4]
broken C2-C3, O4-H5; formed C1-H5
barrier 175 ± 2 kJ/mol; ΔE -6 ± 2 kJ/mol

O[CH:3]([CH2:2]C(Br)=[CH2:1])[NH2:4]>>BrC([CH3:1])=[CH2:2].O[CH:3]=[NH:4]
broken C2-C3, N4-H5; formed C1-H5
barrier 212 ± 2 kJ/mol; ΔE 39 ± 2 kJ/mol

C=C(Br)C[CH:1]([NH2:2])[OH:3]>>C=C(Br)C[CH:1]=[NH:2].[OH2:3]
broken C1-O3, N2-H4; formed O3-H4
barrier 232 ± 2 kJ/mol; ΔE 56 ± 2 kJ/mol

NC(C[C:2](Br)=[CH2:1])[OH:3]>>N[C@H]1C[C@:2](Br)([CH3:1])[O:3]1
broken O3-H4; formed C1-H4, C2-O3
barrier 292 ± 2 kJ/mol; ΔE -8 ± 2 kJ/mol

CC1=[C:1](OCO)[S:2]1>>CC(=[C:1]=[O+]CO)[S-:2]
broken C1-S2
barrier 37 ± 2 kJ/mol; ΔE 35 ± 2 kJ/mol

C[C:1]1=C([O:2][CH2:3][OH:4])S1>>C[CH:1]1SC1=[O:2].[CH2:3]=[O:4]
broken O2-C3, O4-H5; formed C1-H5
barrier 110 ± 2 kJ/mol; ΔE -86 ± 2 kJ/mol

C[C:1]1=[C:2]([O:3]CO)[S:4]1>>C[C:1](=[C:2]=[S:4])[O:3]CO
broken C1-S4, C2-O3; formed C1-O3
barrier 129 ± 2 kJ/mol; ΔE -84 ± 2 kJ/mol

CC1=[C:1]([O:2][CH2:3]O)[S:4]1>>CC(=[C:1]=[O:2])[S:4][CH2:3]O
broken C1-S4, O2-C3; formed C3-S4
barrier 155 ± 9 kJ/mol; ΔE -152 ± 2 kJ/mol

OCOC1=[C:2]([CH3:1])[S:3]1>>OCOC(=[C:2]=[CH2:1])[SH:3]
broken C1-H4, C2-S3; formed S3-H4
barrier 166 ± 2 kJ/mol; ΔE -31 ± 2 kJ/mol